Computed activation energies (gas phase, no zero-point energy; relative to separate molecules; machine-learned potential, ±3 kJ/mol)

reaction, barrier (kJ/mol)
O=C=CCCl.Oc1ccccc1 >> O[C@@]12C=C[C@@H](C=C1)/C(=C/CCl)O2  117
O=C=CCCl.Oc1ccccc1 >> O=C1C=CC=CC1C(=O)CCCl  132
O=C=CCCl.Oc1ccccc1 >> O=C(CCCl)Oc1ccccc1  152
O=C=CCCl.Oc1ccccc1 >> O=C1[C@@H]2C=C[C@@](O)(C=C2)[C@H]1CCl  152
O=C=CCCl.Oc1ccccc1 >> O=C1[C@H](CCl)[C@@H]2C=C[C@@]1(O)C=C2  167
O=C=CCCl.Oc1ccccc1 >> O=C1[C@H]2C=C[C@H](C=C2O)[C@@H]1CCl  179
O=C=CCCl.Oc1ccccc1 >> O=C1[C@H]2C=C[C@H](C(O)=C2)[C@@H]1CCl  181
O=C=CCCl.Oc1ccccc1 >> O=C1[C@H]2C=C[C@H](C(O)=C2)[C@H]1CCl  182
O=C=CCCl.Oc1ccccc1 >> O=C[C@H](CCl)[C@H]1C=CC=CC1=O  233
O=C=CCCl.Oc1ccccc1 >> ClCCOc1ccccc1.[C-]#[O+]  238
C=P.N#CCCC=C=O >> N#CCCC1PCC1=O  58
C=P.N#CCCC=C=O >> C=PC(C=O)CCC#N  125
C=P.N#CCCC=C=O >> C=PC(=O)CCCC#N  147
C=P.N#CCCC=C=O >> N#CCCC#COCP  173
C=P.CC(=C=O)C(C)(C)C >> C=C(C(=O)PC)C(C)(C)C  89
C=P.CC(=C=O)C(C)(C)C >> C=C(C(=O)CP)C(C)(C)C  90
C=P.CC(=C=O)C(C)(C)C >> C=PC(=O)C(C)C(C)(C)C  130
C=P.CC(=C=O)C(C)(C)C >> C=PC(C)(C=O)C(C)(C)C  147
C=P.O=C=CCBr >> O=C1CPC1CBr  55
C=P.O=C=CCBr >> CPC(=O)/C=C/Br  106
C=P.O=C=CCBr >> C=CC(=O)PCBr  116
C=P.O=C=CCBr >> O=C(/C=C/Br)CP  116
C=P.O=C=CCBr >> PCOC#CCBr  174
C=P.CC(=C=O)c1ccc(N)cc1 >> CC1=C2C=CC(N)=CC2PCC1=O  65
C=P.CC(=C=O)c1ccc(N)cc1 >> C=C(C(=O)PC)c1ccc(N)cc1  76
C=P.CC(=C=O)c1ccc(N)cc1 >> C=PC1CC(N)=CC=C1C(C)=C=O  175
C=P.CC(=C=O)c1ccc(N)cc1 >> C=P[C@H]1C=C(C(C)=C=O)C=C[C@@H]1N  376
C=P.CC(=C=O)C(=O)O >> CPOC(=O)C(C)=C=O  52
C=P.CC(=C=O)C(=O)O >> CC1=C(O)OPCC1=O  66
C=P.CC(=C=O)C(=O)O >> CC1=C(O)OCPC1=O  91
C=P.CC(=C=O)C(=O)O >> C=C(C(=O)O)C(=O)PC  115